Isomers, calculated energies in kJ/mol (gas phase, no zero-point energy; best shapes found; machine-learned potential, ±2 kJ/mol)

| isomer | energy |
|---|---|
| C=NC(C)(C)NCN | 0 |
| CN1NCNC1(C)C | 40 |
| C=NN(C)C(C)(C)N | 48 |
| CNNCN=C(C)C | 75 |
| C=NC(C)(C)N(C)N | 89 |
| C=C(C)NCNNC | 92 |

---

| isomer | energy |
|---|---|
| CC(Cl)(NC=O)C(=O)S | 0 |
| N[C@@]1(Cl)C[C@H](O)OC1=S | 18 |
| CC(N)(Cl)C(=S)OC=O | 57 |